Calculated reactions, lowest barriers found (gas phase, no zero-point energy; relative to separate molecules; machine-learned potential, ±0.03 eV)

reaction, barrier, reaction energy (eV)
C=C(CO)N=N.S=CCC1CP1 -> C=C(CO)[N-][NH2+]P1CC1CC=S | 1.19 | 0.18
CCC1=NC(N)=C=C(Cl)O1 -> CCC(=O)/N=C(/N)C#CCl | 0.61 | -0.10
CCC1=NC(N)=C=C(Cl)O1 -> CCc1nc(=N)cc(Cl)o1 | 1.33 | -1.38
CCC1=NC(N)=C=C(Cl)O1 -> CCC#[N+]C(N)=C=C([O-])Cl | 1.49 | 1.46
CCC1=NC(N)=C=C(Cl)O1 -> CC/C(Cl)=N/C(N)=C=C=O | 2.78 | -0.49
CCC1=NC(N)=C=C(Cl)O1 -> C/C=C1/N=C(N)C=C(Cl)O1 | 3.31 | -1.14
CCC1=NC(N)=C=C(Cl)O1 -> NC1=NC2(CC2)OC(Cl)=C1 | 3.32 | -0.58